Computed reactions and barriers (gas phase, electronic energies; products apart; closed-shell steps only)

COC(=[CH2:1])[CH2:2][CH2:3][CH3:4]>>COC([CH3:1])=[CH2:2].[CH2:3]=[CH2:4]
broken C2-C3, C4-H5; formed C1-H5
barrier 258 ± 1 kJ/mol; reaction energy 106 ± 1 kJ/mol

C=[C:1]([CH2:2]CC)[O:3]C>>C=[C:1]=[CH:2]CC.C[OH:3]
broken C1-O3, C2-H4; formed O3-H4
barrier 363 ± 1 kJ/mol; reaction energy 143 ± 1 kJ/mol

CO[C:2](CC[CH3:3])=[CH2:1]>>CO[C:2]1([CH3:1])CC[CH2:3]1
broken C3-H4; formed C1-H4, C2-C3
barrier 443 ± 1 kJ/mol; reaction energy 28 ± 1 kJ/mol

CN[C@H]1OC(N)(N)[O:1][C@:2]1(F)[SH:3]>>CNC(OC(N)(N)[OH:1])[C:2](F)=[S:3]
broken O1-C2, S3-H4; formed O1-H4
barrier 182 ± 3 kJ/mol; reaction energy 54 ± 3 kJ/mol

C[CH:1]=C=C(Cl)/C=[CH:2]/C>>C[C:1]#C/C(Cl)=C\[CH2:2]C
broken C1-H3; formed C2-H3
barrier 202 ± 2 kJ/mol; reaction energy -2 ± 2 kJ/mol

C/C=C/[C:2](=C=C[CH3:1])[Cl:3]>>C/C=C/[C:2]#CC=[CH2:1].[ClH:3]
broken C1-H4, C2-Cl3; formed Cl3-H4
barrier 210 ± 2 kJ/mol; reaction energy 66 ± 2 kJ/mol

C[CH:1]=[C:2]=C(Cl)/[CH:3]=C/[CH3:4]>>C[CH2:1][C:2]1=C(Cl)[CH:3]1C=[CH2:4]
broken C4-H5; formed C1-H5, C2-C3
barrier 272 ± 2 kJ/mol; reaction energy 90 ± 2 kJ/mol